Loss of propene: 10 computed examples (electronic energies, gas phase; products apart; closed-shell steps only; ±2 kJ/mol)

(barrier, reaction energy; kJ/mol)
C/C(S)=C(/F)SC(C)C → C=CC.CC(S)C(F)=S: 194, 86
CC(C)ON=C=C=S → C=CC.O=NC=C=S: 211, 67
CCCCC#COC → C=C=COC.C=CC: 222, 72
C=CCCC(C)SC → C=C(C)SC.C=CC: 234, 82
C=CCC(N)NC(C)=S → C=CC.CC(=S)NC=N: 237, 67
CO/C=C(/OC)OC(C)C → C=CC.CO/C=C(\O)OC: 245, 75
C=CCC(C)OSC → C=CC.C=COSC: 264, 107
CCCC1CN=C1CC → C=CC.CCC1=CCN1: 269, 147
C=CCC(O)C(=O)SN → C=CC.NSC(=O)C=O: 383, 83
CC(C)CCBN → C=CC.CCBN: 472, 104